Calculated relative energies of isomers, kcal/mol (gas phase, electronic energies; best shapes found)

| isomer | energy |
|---|---|
| C=NC1(C)OCOC1=C | 0.0 |
| C=NCC1=C(C)OCO1 | 6.3 ± 0.6 |
| C=C1OCOC12CN2C | 19.6 ± 0.6 |

| isomer | energy |
|---|---|
| O=C(O)SCCF | 0.0 |
| O=C(F)OCCS | 2.0 ± 0.5 |
| O=C(F)SCCO | 4.5 ± 0.5 |
| OC1(F)OCCS1 | 8.8 ± 0.5 |
| C=CSC(O)(O)F | 19.5 ± 0.5 |

| isomer | energy |
|---|---|
| C=CN(N=C)[Si](C)(C)Br | 0.0 |
| C=N/N=C/C[Si](C)(C)Br | 3.9 ± 0.6 |
| C[Si](C)(Br)[N+]1=CCC[N-]1 | 3.9 ± 0.6 |
| C=C[N-][N+](=C)[Si](C)(C)Br | 18.3 ± 0.6 |

| isomer | energy |
|---|---|
| O=C1CC(Br)OB(O)CO1 | 0.0 |
| C=C(Br)C(=O)OCB(O)O | 0.6 ± 0.7 |
| O=C(/C=C\Br)OCB(O)O | 1.4 ± 0.7 |
| OB1COC(O)(/C=C\Br)O1 | 15.3 ± 0.7 |
| OB(O)COC1=CC(Br)O1 | 41.0 ± 0.7 |

| isomer | energy |
|---|---|
| COC(=O)/C=C/N(C)C | 0.0 |
| COC(O)=C=CN(C)C | 47.0 ± 0.6 |
| C=[N+](C)C/C=C(\[O-])OC | 47.0 ± 0.6 |

| isomer | energy |
|---|---|
| O=C(OCBr)C1CCCO1 | 0.0 |
| O=C(/C=C/CCO)OCBr | 7.4 ± 0.7 |
| OCCC=C=C(O)OCBr | 51.2 ± 0.7 |

| isomer | energy |
|---|---|
| O=CCOC(=O)CC=O | 0.0 |
| O=CCOC(=O)/C=C/O | 2.3 ± 0.4 |
| OC1=CC(O)OC=CO1 | 26.8 ± 0.4 |

| isomer | energy |
|---|---|
| CCCC(=O)CS | 0.0 |
| CCCC(S)C=O | 5.2 ± 0.5 |
| CCCC(=S)CO | 9.7 ± 0.5 |
| CCCC1(S)CO1 | 26.4 ± 0.5 |

| isomer | energy |
|---|---|
| CC#C[C@H](/C=C/C)[C@@H](C)N | 0.0 |
| C[C@H]1N[C@H](C)[C@@]23[C@@H]1[C@@H]2[C@H]3C | 4.8 ± 0.7 |
| C=C[C@@H]1/C(=C/C)[C@H]1[C@@H](C)N | 7.3 ± 0.7 |

| isomer | energy |
|---|---|
| O=C(/C=C/B(O)O)OCCO | 0.0 |
| OB(O)/C=C/C1(O)OCCO1 | 9.5 ± 0.8 |
| OCCOC(O)=C=CB(O)O | 42.6 ± 0.8 |